Easiest computed reactions found for Cc1ccc(CBr)cc1, by partner (gas phase, electronic energies; relative to separate molecules; closed-shell steps only; ±1 kcal/mol)

nitrone: CC1=CC=C(CBr)[C@@H]2CN(C)O[C@H]12, barrier 23.9 kcal/mol, ΔE -1.0 kcal/mol
cyclopentadiene: C[C@@]12C=CC(CBr)=C[C@@H]1[C@H]1C=C[C@@H]2C1, barrier 32.6 kcal/mol, ΔE +4.1 kcal/mol
1,3-butadiene: C=C[C@@H]1C[C@H]2C=C(C)[C@@H]1C=C2CBr, barrier 34.0 kcal/mol, ΔE +1.3 kcal/mol
hydrogen bromide: C[C@]1(Br)C=C[C@H](CBr)C=C1, barrier 36.6 kcal/mol, ΔE +13.6 kcal/mol
1-methoxybutadiene: CO[C@@H]1C=CC[C@H]2C=C(CBr)C=C[C@]21C, barrier 38.1 kcal/mol, ΔE -4.4 kcal/mol
methyl vinyl ether: CO[C@@H]1C[C@]2(CBr)C=C[C@@]1(C)C=C2, barrier 40.1 kcal/mol, ΔE +3.5 kcal/mol
furan: CC1=C[C@@H]2C(CBr)=C[C@H]1[C@@H]1OC=C[C@@H]12, barrier 40.2 kcal/mol, ΔE +10.8 kcal/mol
hydrogen cyanide: CC1=C[C@@H]2C=N[C@H]1C=C2CBr, barrier 42.6 kcal/mol, ΔE +20.1 kcal/mol
2-methoxybutadiene: C/C=C(/Cc1cc(C)ccc1CBr)OC, barrier 72.9 kcal/mol, ΔE -22.1 kcal/mol